Computed reactions, easiest found (gas phase, electronic energies; reactants and products apart; closed-shell steps only)

From CS/C=C/C(=O)CN(C)C
→ C/[S+]=C/C/C([O-])=C/N(C)C: ΔE = 176 ± 9 kJ/mol; activation energy 275 ± 3 kJ/mol
→ CS/C=C/C(O)=C/N(C)C: ΔE = 21 ± 3 kJ/mol; activation energy 302 ± 3 kJ/mol
→ CS/C=C/CN(C)C.[C-]#[O+]: ΔE = 42 ± 3 kJ/mol; activation energy 435 ± 3 kJ/mol

From C=CC(=O)CC#N.[SiH4]
→ C/C=C(/CC#N)O[SiH3]: ΔE = -182 ± 2 kJ/mol; activation energy 105 ± 2 kJ/mol
→ C=CC(CC#N)O[SiH3]: ΔE = -163 ± 2 kJ/mol; activation energy 148 ± 2 kJ/mol
→ N#CC/C(O)=C/C[SiH3]: ΔE = -96 ± 2 kJ/mol; activation energy 154 ± 2 kJ/mol
→ CC1C(=O)C/C1=N/[SiH3]: ΔE = -89 ± 2 kJ/mol; activation energy 190 ± 2 kJ/mol
→ C=CC(=C)O.[C-]#[N+][SiH3]: ΔE = -2 ± 2 kJ/mol; activation energy 206 ± 3 kJ/mol

From CC(=O)/C=C/C(F)(F)F.c1ccoc1
→ CC(=O)[C@H]1[C@H](C(F)(F)F)[C@@H]2C=C[C@H]1O2: ΔE = -58 ± 4 kJ/mol; activation energy 67 ± 4 kJ/mol
→ C/C(O)=C/C(c1ccco1)C(F)(F)F: ΔE = -76 ± 4 kJ/mol; activation energy 129 ± 4 kJ/mol
→ C=C(/C=C/C(F)(F)F)OC1CC=CO1: ΔE = 15 ± 4 kJ/mol; activation energy 188 ± 4 kJ/mol
→ C#C[C@H](C=O)[C@@](C)(O)/C=C/C(F)(F)F: ΔE = 89 ± 4 kJ/mol; activation energy 316 ± 4 kJ/mol

From CC(=O)OC(O)(C#N)CC=O
→ CC(=O)O.N#CC(=O)CC=O: ΔE = 49 ± 3 kJ/mol; activation energy 87 ± 3 kJ/mol
→ C=CO.CC(=O)OC(=O)C#N: ΔE = 106 ± 3 kJ/mol; activation energy 171 ± 3 kJ/mol
→ CC(=O)O.N#C/C(O)=C\C=O: ΔE = 52 ± 3 kJ/mol; activation energy 183 ± 3 kJ/mol
→ C[C@]1(O)OC=C[C@](O)(C#N)O1: ΔE = 47 ± 3 kJ/mol; activation energy 189 ± 4 kJ/mol
→ CC(=O)OC(O)(C#N)/C=C/O: ΔE = 52 ± 3 kJ/mol; activation energy 306 ± 3 kJ/mol

From C=CC(=O)Cc1ccc(F)cc1.CS
→ CSCCC(=O)Cc1ccc(F)cc1: ΔE = -93 ± 4 kJ/mol; activation energy 197 ± 4 kJ/mol

From C=CC(C)=O.CBC
→ CB(C)CCC(C)=O: ΔE = -144 ± 2 kJ/mol; activation energy 16 ± 2 kJ/mol
→ CBC(CC)C(C)=O: ΔE = -91 ± 2 kJ/mol; activation energy 71 ± 2 kJ/mol
→ C.C=CC(=O)CBC: ΔE = -11 ± 2 kJ/mol; activation energy 149 ± 2 kJ/mol
→ CB(C)C/C=C(/C)O: ΔE = -97 ± 2 kJ/mol; activation energy 150 ± 2 kJ/mol

From C#N.C=CC(=O)C[SiH3]
→ [SiH3]CC1=CCN=CO1: ΔE = -58 ± 2 kJ/mol; activation energy 119 ± 2 kJ/mol
→ C=C/C(=C/[SiH3])OC=N: ΔE = 6 ± 2 kJ/mol; activation energy 150 ± 2 kJ/mol
→ C=C/C(=C\[SiH3])OC=N: ΔE = 12 ± 2 kJ/mol; activation energy 160 ± 2 kJ/mol
→ C=CC(=O)C[SiH2]N=C: ΔE = -93 ± 2 kJ/mol; activation energy 210 ± 2 kJ/mol
→ C=C=C(C[SiH3])OC=N: ΔE = 78 ± 2 kJ/mol; activation energy 218 ± 2 kJ/mol
→ O=C1CCC=NC1[SiH3]: ΔE = -92 ± 2 kJ/mol; activation energy 369 ± 9 kJ/mol

From O=C1N[SiH2]1.S=C1CCC1S
→ S[C@H]1CC[C@@]1(S)OC1=N[SiH2]1: ΔE = -14 ± 3 kJ/mol; activation energy 51 ± 3 kJ/mol
→ OC1=N[SiH2]1.S=C1CCC1S: ΔE = 38 ± 3 kJ/mol; activation energy 173 ± 3 kJ/mol
→ S[C@H]1CC[C@@H]1SOC1=N[SiH2]1: ΔE = 32 ± 3 kJ/mol; activation energy 182 ± 3 kJ/mol

From C=CC(=C)C.C=CC(=O)CCl
→ C=C(C)C1CCC=C(CCl)O1: ΔE = -112 ± 3 kJ/mol; activation energy 85 ± 3 kJ/mol
→ C=CC1(C)CC=C(CCl)OC1: ΔE = -104 ± 3 kJ/mol; activation energy 113 ± 3 kJ/mol
→ C=CC(=C)CC(C)C(=O)CCl: ΔE = -100 ± 3 kJ/mol; activation energy 127 ± 3 kJ/mol
→ C=C=C(CCl)OCCC(=C)C: ΔE = 47 ± 3 kJ/mol; activation energy 235 ± 3 kJ/mol

From N=C=C1NO1.c1nnns1
→ N#CC1(N2NN=CS2)NO1: ΔE = -131 ± 3 kJ/mol; activation energy 69 ± 3 kJ/mol

From C=CC(=O)CBr.Cl
→ C=CC(O)(Cl)CBr: ΔE = -30 ± 2 kJ/mol; activation energy 93 ± 2 kJ/mol
→ O/C(=C/CCl)CBr: ΔE = -35 ± 2 kJ/mol; activation energy 150 ± 2 kJ/mol
→ O=C(CBr)CCCl: ΔE = -76 ± 2 kJ/mol; activation energy 176 ± 2 kJ/mol
→ CC(Cl)C(=O)CBr: ΔE = -77 ± 2 kJ/mol; activation energy 178 ± 2 kJ/mol

From C=CC(=O)CB(O)O.O=CO
→ O=COC/C=C(\O)CB(O)O: ΔE = -37 ± 3 kJ/mol; activation energy 121 ± 3 kJ/mol
→ O=COCCC(=O)CB(O)O: ΔE = -62 ± 3 kJ/mol; activation energy 144 ± 3 kJ/mol
→ CC(OC=O)C(=O)CB(O)O: ΔE = -79 ± 3 kJ/mol; activation energy 170 ± 3 kJ/mol
→ O=C(O)C/C=C(\O)CB(O)O: ΔE = -81 ± 3 kJ/mol; activation energy 198 ± 3 kJ/mol